Loss of ammonia, calculated reaction energy and barrier (gas phase, electronic energies; products apart; closed-shell steps only)

(reaction energy, barrier; kcal/mol)
CN/C(C)=C(/CS)SN → C/N=C(\C)C(=S)CS.N: +3 ± 1, 26 ± 1
C=C=C(CN)C(C)(C)S → C#CC(=C)C(C)(C)S.N: +14 ± 1, 55 ± 1
CCC1NC(=O)C1(N)N → CCC1NC(=O)C1=N.N: +16 ± 1, 59 ± 1
NC(N)(O)NO → N.N/C(O)=N/O: +3 ± 1, 61 ± 1
CCC(Cl)(CCN)OCF → C=CC(Cl)(CC)OCF.N: +16 ± 1, 63 ± 1
C=C(O)CC(N)OC(C)C → C=C(O)/C=C/OC(C)C.N: +13 ± 1, 67 ± 1
CN(N)CC=C=C=S → C=NCC=C=C=S.N: -8 ± 1, 69 ± 2
C=CN(CF)C(C)N → C=CN(C=C)CF.N: +16 ± 1, 72 ± 1
CC[C@](F)(SC=S)[C@@H](N)CN → CCC(F)(/C=C/N)SC=S.N: +12 ± 1, 76 ± 1
CC(C)C(N)OCN → CC(C)=COCN.N: +16 ± 1, 81 ± 1